Calculated relative energies of isomers, kJ/mol (gas phase, no zero-point energy; best shapes found; machine-learned potential)

CSC1(C)CCOCCS1  0
C=CSC(C)(CCO)SC  38 ± 3
CS/C(C)=C\COCCS  62 ± 3
CS/C(C)=C/COCCS  66 ± 3
CSC(C)CCOCC=S  75 ± 3

NC(=O)C(=O)OC(F)(F)F  0
N=C(O)C(=O)OC(F)(F)F  53 ± 3
[NH2+]=C(OC(F)(F)F)C(=O)[O-]  125 ± 3
O=C1NC1(O)OC(F)(F)F  213 ± 3

CC(=O)C(C)=C=O  0
C=C(O)C(C)=C=O  65 ± 1
CC1=C(C=O)CO1  114 ± 1
C/C(C=O)=C1/CO1  151 ± 1
C/C(O)=C1/CC1=O  167 ± 1

CCSC1(S)CCCC1  0
CCCCC(=S)SCC  6 ± 3
CCCC1(SCC)CS1  46 ± 3
CCC/C=C(\S)SCC  50 ± 3

O=CC(=O)/C(O)=C/Cl  0
O=CC(=O)C(=O)CCl  12 ± 2
O=CC(=O)/C(O)=C\Cl  30 ± 2
O=C1/C(=C/Cl)OC1O  65 ± 2
O=CC1(O)O/C1=C/Cl  131 ± 2
O=C[C@@]12O[C@]1(CCl)O2  323 ± 2

CC(=O)N/N=C\CS  0
CC(=O)SC/C=N\N  2 ± 2
C/C(O)=N/N=C\CS  4 ± 2
CC1(O)NN=CCS1  17 ± 2